[R]C(C)=O with hydrogen fluoride (addition): computed barriers against R (gas phase, electronic energies; relative to separate molecules; lowest routes found; from a machine-learned potential, ±0.6 kcal/mol)

R = dimethylphosphino: CC(=O)P(C)C.F → CP(C)C(C)(O)F

barrier, reaction energy (kcal/mol)
- dimethylphosphino  30  -7
- tert-butyl  31  -10
- phenoxy  32  -1
- propargyl  33  -10
- 4-fluorophenyl  33  -6
- H  33  -12
- carboxymethyl  33  -13
- 4-pyridyl  34  -8
- methoxycarbonyl  35  -13
- mercapto  36  -1
- methylsulfonyl  37  -11
- bromo  42  -3